Lowest calculated barriers found (gas phase, no zero-point energy; reactants and products apart; closed-shell steps only)

**CC(=O)SCc1ccc(N)cc1**
1. C=C1OC2(C=CC(N)=CC2)CS1; barrier 71.4 ± 0.8 kcal/mol   energy change 40.2 ± 0.8 kcal/mol
2. CC(=O)SCC1=CCC(=N)C=C1; barrier 80.9 ± 0.8 kcal/mol   energy change 26.8 ± 0.8 kcal/mol  ([1,3] hydrogen shift)
**P.c1c[nH]c(C2CC2)c1**
1. PC1(C2CC2)C=CCN1; barrier 41.7 ± 0.7 kcal/mol   energy change 5.2 ± 0.6 kcal/mol  (addition)
2. P[C@H]1C=C[C@H](C2CC2)N1; barrier 45.9 ± 0.7 kcal/mol   energy change 5.5 ± 0.6 kcal/mol  (addition)
3. P[C@H]1C=CN[C@@H]1C1CC1; barrier 50.4 ± 2.1 kcal/mol   energy change 0.5 ± 0.6 kcal/mol  (addition)
4. PC1CC=C(C2CC2)N1; barrier 51.0 ± 0.7 kcal/mol   energy change -0.6 ± 0.6 kcal/mol  (addition)
5. PC1(C2CC2)CC=CN1; barrier 51.3 ± 0.6 kcal/mol   energy change 3.0 ± 0.6 kcal/mol  (addition)
**CO/C(Cl)=N/C=N**
1. COC1(Cl)N=CN1; barrier 52.6 ± 0.5 kcal/mol   energy change 23.8 ± 0.5 kcal/mol  (ring closure (ring of 4))
2. CN(C=N)C(=O)Cl; barrier 54.6 ± 0.5 kcal/mol   energy change -20.6 ± 0.5 kcal/mol  ([1,3] shift of a group)
3. C#N.COC(=N)Cl; barrier 67.1 ± 0.5 kcal/mol   energy change 8.0 ± 0.5 kcal/mol  (loss of hydrogen cyanide)
4. COC(=N)Cl.[C-]#[NH+]; barrier 77.8 ± 0.5 kcal/mol   energy change 23.3 ± 0.5 kcal/mol
**C=C1C[C@H]2S[C@@]12F**
1. C=C=C(F)SC=C; barrier 46.2 ± 0.6 kcal/mol   energy change 12.9 ± 0.5 kcal/mol
2. C=C1CC1(F)C=S; barrier 55.0 ± 0.6 kcal/mol   energy change 11.7 ± 0.5 kcal/mol
3. C=C1CC(F)C1=S; barrier 63.8 ± 2.1 kcal/mol   energy change -7.5 ± 0.5 kcal/mol
4. C=C1C=CC1(F)S; barrier 65.9 ± 0.5 kcal/mol   energy change -0.1 ± 0.5 kcal/mol
**CCC(=O)SCF**
1. C=S.CCC(=O)F; barrier 53.9 ± 0.5 kcal/mol   energy change 16.0 ± 0.5 kcal/mol
2. CCC(=S)OCF; barrier 62.0 ± 0.5 kcal/mol   energy change 8.7 ± 0.5 kcal/mol  ([1,3] shift of a group)
3. C/C=C(\O)SCF; barrier 75.1 ± 0.5 kcal/mol   energy change 16.7 ± 0.5 kcal/mol  ([1,3] hydrogen shift)
**CN=C(C)C.NCC(N)CBr**
1. CNC(C)(C)NC(CN)CBr; barrier 47.4 ± 0.8 kcal/mol   energy change -12.4 ± 0.8 kcal/mol  (addition)
2. CNC(C)(C)NCC(N)CBr; barrier 47.5 ± 0.8 kcal/mol   energy change -12.3 ± 0.8 kcal/mol  (addition)
3. C.C/N=C(/C)NCC(N)CBr; barrier 82.0 ± 0.8 kcal/mol   energy change -4.3 ± 0.8 kcal/mol
**C[C@H]1[C@@]2(C)[SiH2][C@@]12C**
1. C/C=C(/C)C(C)=[SiH2]; barrier 47.6 ± 0.5 kcal/mol   energy change 1.2 ± 0.5 kcal/mol
2. C=C1[SiH2][C@H](C)[C@@H]1C; barrier 65.2 ± 0.5 kcal/mol   energy change -16.7 ± 0.5 kcal/mol
3. C[C@H]1[C@@H]2C[SiH2][C@]12C; barrier 82.0 ± 0.6 kcal/mol   energy change -15.5 ± 0.5 kcal/mol
**CC(=O)SCC1CO1**
1. CC(=O)S/C=C/CO; barrier 60.5 ± 0.6 kcal/mol   energy change -10.1 ± 0.6 kcal/mol
2. CC(=O)CSC(C)=O; barrier 61.7 ± 2.1 kcal/mol   energy change -28.2 ± 0.6 kcal/mol
3. CC(=O)SCCC=O; barrier 63.0 ± 2.1 kcal/mol   energy change -22.8 ± 0.6 kcal/mol
4. C=C=O.SCC1CO1; barrier 68.3 ± 0.6 kcal/mol   energy change 34.8 ± 0.6 kcal/mol  (loss of ketene)
5. C=C1CO1.CC(O)=S; barrier 69.1 ± 0.6 kcal/mol   energy change 34.2 ± 0.6 kcal/mol
6. C=C(O)SCC1CO1; barrier 71.7 ± 0.6 kcal/mol   energy change 21.6 ± 0.6 kcal/mol  ([1,3] hydrogen shift)
**C=CCCC(=O)SCCF**
1. C=CCOC(=C)SCCF; barrier 57.9 ± 0.7 kcal/mol   energy change 29.9 ± 0.7 kcal/mol  ([3,3] sigmatropic shift)
2. C=CCCC(O)=S.C=CF; barrier 61.9 ± 0.7 kcal/mol   energy change 28.1 ± 0.7 kcal/mol
3. C=CCCC(=O)SC=C.F; barrier 62.8 ± 0.7 kcal/mol   energy change 13.4 ± 0.7 kcal/mol  (loss of hydrogen fluoride)
4. FCCSC1=CCCCO1; barrier 69.5 ± 0.7 kcal/mol   energy change 5.3 ± 0.7 kcal/mol
5. CC1CC=C(SCCF)O1; barrier 73.2 ± 0.7 kcal/mol   energy change 7.5 ± 0.7 kcal/mol
6. C=CC/C=C(/O)SCCF; barrier 73.8 ± 0.7 kcal/mol   energy change 20.6 ± 0.7 kcal/mol  ([1,3] hydrogen shift)
7. OC1(SCCF)C=CCC1; barrier 81.1 ± 0.7 kcal/mol   energy change 3.2 ± 0.7 kcal/mol
8. C=CCCC(=O)S.C=CF; barrier 81.6 ± 0.7 kcal/mol   energy change 25.8 ± 0.7 kcal/mol
**O.O.c1cc[nH]c1**
1. C1=CN=CC1.O.O; barrier 40.1 ± 0.5 kcal/mol   energy change 16.6 ± 0.5 kcal/mol
**CCC1CC1=C=O**
1. CCCC=C=C=O; barrier 58.6 ± 2.0 kcal/mol   energy change -1.3 ± 0.3 kcal/mol
2. C/C=C/CC#CO; barrier 58.6 ± 0.3 kcal/mol   energy change 15.6 ± 0.3 kcal/mol
3. CCC(C)=C=C=O; barrier 59.2 ± 2.0 kcal/mol   energy change -6.7 ± 0.3 kcal/mol
4. C=C(C=C=O)CC; barrier 59.6 ± 2.0 kcal/mol   energy change -18.8 ± 0.3 kcal/mol
5. C/C=C/CC=C=O; barrier 63.6 ± 0.3 kcal/mol   energy change -14.3 ± 0.3 kcal/mol
6. CC1CCC1=C=O; barrier 74.7 ± 0.3 kcal/mol   energy change -7.9 ± 0.3 kcal/mol
7. C=C.O=CC1=CC1; barrier 75.3 ± 0.3 kcal/mol   energy change 45.1 ± 0.3 kcal/mol  (loss of ethylene)
8. O=C[C@]12CC[C@H]1C2; barrier 82.1 ± 2.0 kcal/mol   energy change -5.9 ± 0.3 kcal/mol
**CP(C=C=C1CO1)CS**
1. C/P=C/C=C1/CO1.C=S; barrier 25.5 ± 0.6 kcal/mol   energy change 12.8 ± 0.6 kcal/mol
2. C#CC1CO1.C=PCS; barrier 40.8 ± 0.7 kcal/mol   energy change 26.0 ± 0.6 kcal/mol
3. CP1C=C(C2CO2)SC1; barrier 44.7 ± 0.6 kcal/mol   energy change -46.0 ± 0.6 kcal/mol
4. CP(/C=C1/CC1=O)CS; barrier 56.2 ± 2.1 kcal/mol   energy change -18.0 ± 0.6 kcal/mol  ([1,3] shift of a group)